Computed reactions, easiest found (electronic energies, gas phase; products apart; closed-shell steps only)

{
 "reactant": "CC/C(C)=C(\\F)C(N)ON",
 "reactions_kcal_mol": [
  {
   "product": "CC/C(C)=C(\\F)C=N.NO",
   "barrier": 49.1,
   "reaction_energy": 14.3,
   "error": 0.8
  },
  {
   "product": "C=C(CC)/C(F)=C/N.NO",
   "barrier": 52.9,
   "reaction_energy": 15.3,
   "error": 0.7
  }
 ]
}

---

{
 "reactant": "NO[C@]12CC[C@H](C1)C2",
 "reactions_kcal_mol": [
  {
   "product": "NCC1CCC(=O)C1",
   "barrier": 55.9,
   "reaction_energy": -58.8,
   "error": 2.1
  },
  {
   "product": "C=CCCC(=C)ON",
   "barrier": 65.1,
   "reaction_energy": 7.0,
   "error": 2.1
  }
 ]
}

---

{
 "reactant": "CC#COC(C)(N)CCl",
 "reactions_kcal_mol": [
  {
   "product": "CC(=N)CCl.CC=C=O",
   "barrier": 16.9,
   "reaction_energy": -11.7,
   "error": 0.6
  },
  {
   "product": "C=C(N)CCl.CC=C=O",
   "barrier": 26.5,
   "reaction_energy": -8.9,
   "error": 0.6
  },
  {
   "product": "C/C(N)=C\\Cl.CC=C=O",
   "barrier": 29.0,
   "reaction_energy": -7.9,
   "error": 0.6
  },
  {
   "product": "CC#CO.CC(=N)CCl",
   "barrier": 38.9,
   "reaction_energy": 17.3,
   "error": 0.6
  }
 ]
}